Computed barriers for different R in [R]C1=CC(=O)C=CC1=O with vinyl alcohol (addition) (gas phase, no zero-point energy; relative to separate molecules; lowest routes found; machine-learned potential, ±0.7 kcal/mol)

R = acetyl: C=CO.CC(=O)C1=CC(=O)C=CC1=O → CC(=O)C1=CC(O)(CC=O)C=CC1=O

| R | barrier (kcal/mol) | reaction energy (kcal/mol) |
|---|---|---|
| propargyl | 13.7 | -19.9 |
| acetyl | 14.2 | -19.8 |
| cyano | 14.6 | -19.9 |
| carboxymethyl | 14.9 | -18.6 |
| chloromethyl | 15.4 | -18.4 |
| aminomethyl | 15.8 | -17.8 |
| chloro | 15.9 | -18.1 |
| methoxy | 17.6 | -15.1 |